Calculated reaction path (gas phase, no zero-point energy; ±0.8 kcal/mol)

C/C=C1\S[C@@H](C)[C@@H]1CN → C=CC(CN)C(=S)CC

Reactant (Å):
C -0.47 -1.40 -2.97
C 0.29 -0.62 -1.94
C -0.02 -0.60 -0.64
S -1.33 -1.37 0.26
C -0.54 -0.30 1.54
C -0.10 -1.01 2.79
C 0.58 0.11 0.55
C 0.78 1.61 0.37
N -0.47 2.26 -0.00
H 0.14 -2.19 -3.39
H -0.78 -0.75 -3.80
H -1.36 -1.85 -2.54
H 1.15 -0.05 -2.26
H -1.20 0.55 1.75
H 0.54 -1.86 2.55
H -0.95 -1.37 3.36
H 0.46 -0.32 3.43
H 1.53 -0.35 0.84
H 1.59 1.76 -0.36
H 1.12 2.04 1.31
H -0.34 3.25 -0.10
H -0.78 1.91 -0.90

Transition state (Å), 61.7 kcal/mol above it:
C 0.16 -2.43 -1.88
C 0.63 -1.27 -1.04
C -0.12 -0.11 -0.88
S -1.57 0.20 -1.63
C 0.04 0.16 1.54
C 0.62 -1.11 1.74
C 0.36 0.84 0.27
C -0.15 2.28 0.19
N -1.48 2.44 0.77
H 0.75 -3.32 -1.67
H 0.25 -2.20 -2.94
H -0.89 -2.65 -1.68
H 1.70 -1.20 -0.85
H -0.82 0.51 2.10
H 0.41 -1.58 0.60
H 0.23 -1.72 2.55
H 1.71 -1.17 1.66
H 1.45 0.85 0.13
H -0.10 2.59 -0.86
H 0.54 2.91 0.75
H -1.70 3.42 0.85
H -2.16 2.02 0.15

Product (Å), at 7.1 kcal/mol:
C -0.06 -2.42 -2.10
C 0.50 -1.48 -1.05
C -0.24 -0.19 -0.83
S -1.52 0.25 -1.74
C -0.03 0.03 1.62
C 0.85 -0.55 2.43
C 0.33 0.66 0.30
C -0.05 2.14 0.25
N -1.41 2.39 0.73
H 0.57 -3.31 -2.18
H -0.10 -1.94 -3.08
H -1.07 -2.73 -1.85
H 1.54 -1.21 -1.30
H -1.07 0.10 1.90
H 0.57 -1.98 -0.08
H 0.55 -0.97 3.38
H 1.91 -0.61 2.18
H 1.42 0.60 0.19
H 0.13 2.51 -0.76
H 0.63 2.66 0.92
H -1.53 3.37 0.93
H -2.07 2.14 0.00

Changing bonds at start, saddle and product (Å; atoms numbered as listed): S4-C5 1.85, 3.56, 3.68; C6-H15 1.09, 1.25, 2.90; C2-H15 4.66, 1.69, 1.09


CC1(CO)C[SiH2]NC(O)=C1O → CC1(CO)C[SiH2][NH2+]C([O-])=C1O ([1,3] hydrogen shift)

Reactant (Å):
C 0.87 -1.21 1.61
C 0.37 -0.09 0.70
C 1.28 1.14 0.85
O 2.65 0.90 0.63
C -1.05 0.32 1.13
Si -2.01 1.13 -0.24
N -1.83 0.02 -1.57
C -0.56 -0.55 -1.67
O -0.26 -1.11 -2.90
C 0.42 -0.56 -0.74
O 1.67 -1.01 -1.11
H 0.85 -0.87 2.65
H 0.23 -2.09 1.52
H 1.89 -1.50 1.37
H 1.20 1.49 1.88
H 0.92 1.94 0.19
H 2.73 0.36 -0.16
H -0.98 0.93 2.04
H -1.62 -0.57 1.40
H -1.47 2.45 -0.62
H -3.45 1.24 0.04
H -2.57 -0.63 -1.77
H -0.69 -0.57 -3.56
H 1.61 -1.27 -2.04

Transition state (Å), 42.0 kcal/mol above it:
C 0.77 -1.28 1.61
C 0.39 -0.13 0.68
C 1.32 1.07 0.94
O 2.69 0.78 0.86
C -1.05 0.35 0.99
Si -1.92 1.14 -0.44
N -1.82 -0.20 -1.62
C -0.41 -0.59 -1.73
O -0.28 -0.78 -3.03
C 0.52 -0.54 -0.77
O 1.82 -0.84 -1.16
H 0.71 -0.96 2.65
H 0.10 -2.12 1.46
H 1.79 -1.61 1.41
H 1.14 1.42 1.96
H 1.05 1.88 0.25
H 2.84 0.33 0.02
H -1.03 0.99 1.88
H -1.67 -0.51 1.26
H -1.26 2.29 -1.07
H -3.34 1.43 -0.17
H -2.41 -1.00 -1.41
H -1.54 -0.25 -2.83
H 1.78 -0.99 -2.11

Product (Å), at 24.9 kcal/mol:
C 0.80 -1.25 1.60
C 0.39 -0.11 0.66
C 1.30 1.11 0.93
O 2.67 0.86 0.78
C -1.05 0.32 0.99
Si -1.89 1.15 -0.43
N -1.77 -0.17 -1.67
C -0.30 -0.64 -1.84
O -0.05 -1.03 -3.00
C 0.53 -0.54 -0.77
O 1.83 -0.97 -1.07
H 0.71 -0.93 2.64
H 0.15 -2.11 1.45
H 1.82 -1.55 1.42
H 1.16 1.43 1.97
H 0.97 1.93 0.28
H 2.77 0.34 -0.03
H -1.06 0.95 1.89
H -1.66 -0.56 1.23
H -1.25 2.31 -1.05
H -3.32 1.39 -0.21
H -2.35 -0.98 -1.49
H -1.99 0.13 -2.63
H 1.79 -1.22 -2.01

Changing bonds at start, saddle and product (Å; atoms numbered as listed): O9-H23 0.96, 1.38, 2.28; N7-H23 2.37, 1.24, 1.02


C#COC(C)(C)C(C)(N)C=C → C=C=O.C=CC(C)(N)C(=C)C (loss of ketene)

Reactant (Å):
C 2.63 2.07 -1.15
C 1.89 1.72 -0.27
O 1.14 1.36 0.73
C -0.19 0.81 0.45
C -1.02 1.32 1.62
C -0.72 1.37 -0.86
C -0.07 -0.75 0.43
C -1.40 -1.37 -0.02
N 0.29 -1.19 1.79
C 1.07 -1.16 -0.45
C 0.98 -1.87 -1.58
H 3.28 2.38 -1.92
H -0.52 1.08 2.56
H -2.01 0.88 1.61
H -1.11 2.40 1.55
H -0.21 0.93 -1.72
H -1.79 1.16 -0.94
H -0.58 2.45 -0.88
H -1.31 -2.45 0.03
H -2.21 -1.07 0.64
H -1.67 -1.10 -1.04
H 0.56 -2.16 1.75
H -0.51 -1.14 2.40
H 2.05 -0.87 -0.09
H 0.04 -2.20 -1.99
H 1.88 -2.13 -2.13

Transition state (Å), 29.6 kcal/mol above it:
C 1.93 2.62 -0.97
C 1.94 2.01 0.13
O 1.55 1.28 1.02
C -0.41 0.64 0.34
C -1.04 1.28 1.53
C -0.53 1.26 -0.92
C -0.12 -0.86 0.40
C -1.42 -1.56 -0.06
N 0.23 -1.26 1.77
C 1.06 -1.21 -0.46
C 1.02 -1.93 -1.58
H 2.39 3.25 -1.69
H -0.51 1.03 2.44
H -2.08 0.95 1.62
H -1.05 2.36 1.41
H -0.51 0.60 -1.78
H -1.27 2.05 -0.98
H 0.52 1.91 -1.10
H -1.28 -2.64 -0.02
H -2.24 -1.29 0.60
H -1.70 -1.28 -1.08
H 0.56 -2.21 1.75
H -0.60 -1.24 2.36
H 2.00 -0.82 -0.09
H 0.11 -2.34 -1.99
H 1.93 -2.13 -2.13

Product (Å), at -19.0 kcal/mol:
C 2.68 2.28 -0.37
C 2.10 2.39 0.80
O 1.61 2.50 1.85
C -0.79 0.56 0.20
C -1.34 1.06 1.51
C -0.73 1.36 -0.87
C -0.34 -0.90 0.15
C -1.58 -1.77 -0.06
N 0.35 -1.21 1.41
C 0.69 -1.10 -0.93
C 0.57 -1.87 -2.01
H 3.71 2.57 -0.47
H -0.57 1.08 2.27
H -2.15 0.41 1.87
H -1.74 2.06 1.40
H -0.34 1.01 -1.81
H -1.10 2.38 -0.82
H 2.10 1.92 -1.20
H -1.31 -2.83 -0.05
H -2.30 -1.60 0.75
H -2.08 -1.54 -1.00
H 0.68 -2.17 1.37
H -0.30 -1.16 2.19
H 1.62 -0.57 -0.74
H -0.34 -2.42 -2.22
H 1.38 -1.96 -2.71

Bond lengths, start to saddle to product (Å; atoms in order): O3-C4 1.47, 2.16, 3.49; C6-H18 1.09, 1.25, 2.91; C1-H18 3.24, 1.58, 1.08